Calculated reactions, lowest barriers found (gas phase, no zero-point energy; products apart, ions in contact; closed-shell steps only)

C[C@@H]1N[C@@H](C)C1F

| product | barrier (eV) | reaction energy (eV) | kind |
|---|---|---|---|
| CC1=CC(C)N1.F | 2.85 ± 0.02 | 0.64 ± 0.02 | loss of hydrogen fluoride |
| C=C[C@H](F)[C@H](C)N | 3.01 ± 0.02 | -0.25 ± 0.02 |  |
| C=C[C@@H](F)[C@H](C)N | 3.06 ± 0.02 | -0.25 ± 0.02 |  |
| C[C@@H]1N[C@@H]1[C@@H](C)F | 3.28 ± 0.02 | 0.08 ± 0.02 |  |
| C[C@@H]1[NH2+][C@@H](C)[C-]1F | 3.49 ± 0.02 | 2.94 ± 0.02 | hydrogen shift |

CCCC(C=N)(SC)SC

| product | barrier (eV) | reaction energy (eV) | kind |
|---|---|---|---|
| C=S.CCC/C(=C\N)SC | 1.90 ± 0.03 | 1.15 ± 0.03 |  |
| CCC/C(=C\[NH-])[S+](C)SC | 2.49 ± 0.09 | 1.28 ± 0.03 | [1,2] shift of a group |
| C#N.CCC[C-](SC)[SH+]C | 3.07 ± 0.03 | 2.77 ± 0.03 | loss of hydrogen cyanide |
| CCC1NCC1(SC)SC | 3.60 ± 0.09 | 0.58 ± 0.03 |  |

CNOC(C)CN

| product | barrier (eV) | reaction energy (eV) | kind |
|---|---|---|---|
| C=N.CC(O)CN | 2.47 ± 0.02 | -0.83 ± 0.02 |  |
| CNO[C-](C)C[NH3+] | 3.28 ± 0.02 | 2.87 ± 0.02 | [1,3] hydrogen shift |

CC(O)(O)C1(C=O)CCO1

| product | barrier (eV) | reaction energy (eV) | kind |
|---|---|---|---|
| CC(=O)C1(C=O)CCO1.O | 2.03 ± 0.02 | 0.57 ± 0.02 | loss of water |
| C=C(C=O)C(C)(O)O.C=O | 2.48 ± 0.09 | 0.52 ± 0.02 | retro-[2+2] cycloaddition |
| C=C.CC(O)(O)C(=O)C=O | 2.65 ± 0.02 | 0.56 ± 0.02 | retro-[2+2] cycloaddition |
| CC(O)(O)C(=C=O)CCO | 3.28 ± 0.02 | -0.20 ± 0.02 |  |

C=N[C@@H](C[C@@H](N)Br)SC

| product | barrier (eV) | reaction energy (eV) | kind |
|---|---|---|---|
| C=NC(CC=[NH2+])SC.[Br-] | 1.05 ± 0.03 | 0.62 ± 0.03 | dissociation |
| Br.C=NC(/C=C\N)SC | 1.14 ± 0.03 | 0.96 ± 0.03 | loss of hydrogen bromide |
| C/N=C/CC(N)Br.C=S | 1.89 ± 0.03 | 1.07 ± 0.03 |  |
| C/N=C\SC.C=C(N)Br | 2.56 ± 0.03 | 1.04 ± 0.03 |  |
| CSC/N=C/CC(N)Br | 2.59 ± 0.03 | -0.09 ± 0.03 | [1,3] shift of a group |
| C/N=C/SC.C=C(N)Br | 2.69 ± 0.03 | 0.96 ± 0.03 |  |

C#CN(C=C)/C(=C\Cl)OC

| product | barrier (eV) | reaction energy (eV) | kind |
|---|---|---|---|
| C#C.C=C=N/C(=C\Cl)OC | 2.69 ± 0.03 | 0.91 ± 0.03 | loss of acetylene |